[1,3] hydrogen shift: 15 computed examples (gas phase, no zero-point energy; closed-shell steps only; ±0.7 kcal/mol)

(barrier, reaction energy; kcal/mol)
CC(=O)CCC(=O)CO → C=C(O)CCC(=O)CO: 71, 12
COC(=O)C(O)C(=O)CC(C)(C)C → COC(=O)/C(O)=C(\O)CC(C)(C)C: 64, -1
CS(=O)CC(=O)C(O)C=O → [CH2-][S+](O)CC(=O)C(O)C=O: 57, 32
C=CC(O)=C=C(C)F → C=C/C(O)=C\C(=C)F: 66, -15
COCC(=O)C(O)OC(F)(F)F → COC/C(O)=C(\O)OC(F)(F)F: 79, 12
CC(C)/C=C(\O)CC(O)Cl → CC(C)CC(=O)CC(O)Cl: 67, -10
C=CC(O)C(=O)CS(C)(=O)=O → C=CC(O)C(=O)CS(=C)(=O)O: 71, 50
C/C=C(\NC)C1CN1 → CC/C(=N/C)C1CN1: 66, -3
COCC(=O)C(O)OC(F)(F)F → CO/C=C(/O)C(O)OC(F)(F)F: 73, 10
NCC(=O)C(O)CC(=O)O → NCC(=O)C(O)C=C(O)O: 78, 21
NC(=O)[C@@H](O)C(=O)C[C@@H]1CO1 → NC(=O)/C(O)=C(\O)CC1CO1: 72, 3
CS(=O)CC(=O)CO → C[S+](O)/C=C(/[O-])CO: 47, 20
O=C(CCCl)C(O)Cl → O/C(Cl)=C(/O)CCCl: 75, 11
COC(O)C(=O)CC(F)F → CO/C(O)=C(\O)CC(F)F: 83, 11
CN(C)CC(=O)CO → CN(C)/C=C(/O)CO: 70, 11